Lowest calculated barriers found (gas phase, electronic energies; reactants and products apart; machine-learned potential)

From C=P(C)(C)C.N=Cc1ccccc1

| product | barrier (kcal/mol) | reaction energy (kcal/mol) |
|---|---|---|
| CP(C)(C)(C)/N=C\c1ccccc1 | 16.5 ± 0.9 | -3.1 ± 0.9 |


From C=N.O=[N+]([O-])O

| product | barrier (kcal/mol) | reaction energy (kcal/mol) |
|---|---|---|
| NCO[N+](=O)[O-] | 2.8 ± 0.4 | -21.5 ± 0.4 |
| ON1OCNO1 | 39.1 ± 0.4 | 19.5 ± 0.5 |


From N=CS.O=[N+]([O-])O

| product | barrier (kcal/mol) | reaction energy (kcal/mol) |
|---|---|---|
| NC=S.O=[N+]([O-])O | -9.1 ± 0.5 | -11.1 ± 0.5 |
| NC(S)O[N+](=O)[O-] | 5.6 ± 0.5 | -10.7 ± 0.5 |
| ON1ONC(S)O1 | 45.9 ± 0.5 | 25.7 ± 0.6 |
| ON(O)O/N=C/S | 53.0 ± 2.1 | 30.5 ± 0.5 |
| N=C[SH]=O.O=NO | 59.8 ± 0.5 | 0.1 ± 0.5 |


From C=[N+](C)[O-].N=CC(=O)O

| product | barrier (kcal/mol) | reaction energy (kcal/mol) |
|---|---|---|
| CN(O)COC(=O)C=N | -1.6 ± 0.6 | -12.7 ± 0.6 |
| C=NO.COC(=O)C=N | 67.2 ± 0.7 | -1.8 ± 0.6 |


From C=[N+](C)[O-].N=Cc1ccncc1

| product | barrier (kcal/mol) | reaction energy (kcal/mol) |
|---|---|---|
| CN1C[C@@]2(C=N)C=CN=C[C@H]2O1 | 26.7 ± 0.9 | 4.2 ± 0.9 |
| CN(O)CC(=N)c1ccncc1 | 34.3 ± 0.8 | -24.4 ± 0.8 |
| CN(O)Cc1cnccc1C=N | 36.4 ± 0.9 | -22.4 ± 0.8 |


From C=[N+](C)[O-].N=CC=O

| product | barrier (kcal/mol) | reaction energy (kcal/mol) |
|---|---|---|
| CN1CNC(C=O)O1 | 2.6 ± 0.6 | -24.4 ± 0.6 |
| CN1COC(C=N)O1 | 5.0 ± 0.6 | -18.3 ± 0.6 |
| CN1CC(C=O)NO1 | 18.7 ± 0.6 | 2.2 ± 0.6 |
| CN(O)CC(=O)C=N | 34.0 ± 0.6 | -26.1 ± 0.6 |
| C=NOC(C=N)OC | 59.0 ± 0.6 | -13.2 ± 0.6 |